Computed reactions, easiest found (gas phase, no zero-point energy; relative to separate molecules; products apart, ions in contact; machine-learned potential)

reaction, reaction energy, barrier (kcal/mol)
C#C[SiH2]C.C[C@@]12CN1[C@@H]2S >> C=C([SiH2]C)S[C@H]1N2C[C@@]12C  -30.6 ± 0.7  48.4 ± 0.7
C#C[SiH2]C.C[C@@]12CN1[C@@H]2S >> C[SiH2]/C=C\S[C@H]1N2C[C@@]12C  -28.5 ± 0.7  59.6 ± 2.1
NSC1COCN1 >> C1=NCOC1.[NH3+][S-]  +31.4 ± 0.6  28.0 ± 0.5
NSC1COCN1 >> C1=COCN1.NS  +24.9 ± 0.5  56.5 ± 0.5
NSC1COCN1 >> C=NC(CO)SN  +6.8 ± 0.5  66.0 ± 0.5
NSC1COCN1 >> C=C(NCO)SN  +2.1 ± 0.5  84.8 ± 0.5
NSC1COCN1 >> NSC1COC=N1.[H][H]  +17.7 ± 0.5  90.8 ± 0.5
CN(C)OSN >> CN(C)[O-].[NH2+]=S  +23.9 ± 2.0  29.0 ± 2.0
CN(C)OSN >> CN(C)O.N=S  +34.5 ± 2.0  60.0 ± 0.4